Loss of ammonia: 6 computed examples (electronic energies, gas phase; products apart; closed-shell steps only; from a machine-learned potential, ±2 kJ/mol)

(barrier, reaction energy; kJ/mol)
CCC=C=C(N)C(C)=C(O)O → CCC=C=C=C(C)C(=O)O.N: 129, +20
C=C(C=O)C(N)N → C=C(C=N)C=O.N: 228, +55
C=CC#CN(C)N → C=C=C=C=NC.N: 290, -7
CC(N=N)C(C)(C)N → C=C(C)C(C)N=N.N: 297, +72
C[C@H](N)[C@@]1(Br)CCS1 → C=CC1(Br)CCS1.N: 307, +83
C[C@H]1[C@H](N)C[C@]1(C)O → CC1=CCC1(C)O.N: 320, +76